Calculated reactions, lowest barriers found (electronic energies, gas phase; products apart, ions in contact; closed-shell steps only; machine-learned potential)

From FC1C=NCNC1
  C=N.C=N/C=C/F   ΔE 40.3 ± 0.5 kcal/mol, barrier 56.6 ± 0.5 kcal/mol  (retro-[4+2] cycloaddition)
  C=N/C=C(/F)CN   ΔE 13.4 ± 0.5 kcal/mol, barrier 66.1 ± 0.5 kcal/mol
  C1=CNCN=C1.F   ΔE 3.3 ± 0.5 kcal/mol, barrier 66.1 ± 0.5 kcal/mol  (loss of hydrogen fluoride)
  C1=CN=CNC1.F   ΔE 0.5 ± 0.5 kcal/mol, barrier 72.8 ± 0.6 kcal/mol  (loss of hydrogen fluoride)
  C=NC/N=C\CF   ΔE 21.9 ± 0.5 kcal/mol, barrier 77.2 ± 0.5 kcal/mol
  C=NCC(F)C=N   ΔE 13.3 ± 0.5 kcal/mol, barrier 87.8 ± 0.5 kcal/mol

From C=CC(C)(S)N(C)/C(C)=C/Cl
  C=CC(C)=S.CN/C(C)=C/Cl   ΔE 5.4 ± 0.8 kcal/mol, barrier 29.1 ± 0.8 kcal/mol
  C/N=C(\C)C(Cl)C/C=C(/C)S   ΔE -18.8 ± 0.8 kcal/mol, barrier 36.4 ± 0.9 kcal/mol  ([3,3] sigmatropic shift)

From C=C(C)SN(C)SC
  C=NSC.CC(C)=S   ΔE 4.5 ± 0.6 kcal/mol, barrier 38.2 ± 0.6 kcal/mol
  C/N=[S+]\C.C=C(C)[S-]   ΔE 42.9 ± 2.1 kcal/mol, barrier 45.2 ± 2.1 kcal/mol  (dissociation)
  C=C(C)/S(=N/C)SC   ΔE 16.7 ± 0.6 kcal/mol, barrier 48.0 ± 2.1 kcal/mol  ([1,2] shift of a group)
  C=C(C)SNC.C=S   ΔE 17.9 ± 0.6 kcal/mol, barrier 57.8 ± 0.6 kcal/mol

From CSC1NC(Cl)=NO1
  CS.Clc1ncon1   ΔE -2.9 ± 0.6 kcal/mol, barrier 40.3 ± 0.6 kcal/mol  (loss of methanethiol)
  CS/C=N\C(Cl)=N/O   ΔE 7.3 ± 0.6 kcal/mol, barrier 49.3 ± 0.6 kcal/mol
  CS/C=N/C(Cl)=N\O   ΔE 1.8 ± 0.6 kcal/mol, barrier 51.3 ± 0.6 kcal/mol
  CO/N=C(/Cl)NC=S   ΔE 7.7 ± 0.6 kcal/mol, barrier 72.7 ± 0.6 kcal/mol
  CSC1=[NH+][C-](Cl)NO1   ΔE 51.9 ± 0.6 kcal/mol, barrier 72.7 ± 0.6 kcal/mol  (hydrogen shift)
  CSC/N=C(/Cl)N=O   ΔE 28.7 ± 0.6 kcal/mol, barrier 89.2 ± 0.6 kcal/mol

From C=C=NO/C(=C(/C)Cl)C(O)O
  C/C(Cl)=C(/OCC#N)C(O)O   ΔE -55.5 ± 0.8 kcal/mol, barrier 7.9 ± 0.8 kcal/mol  ([1,3] shift of a group)
  C=C=NO/C(C=O)=C(/C)Cl.O   ΔE 8.2 ± 0.8 kcal/mol, barrier 53.3 ± 0.8 kcal/mol  (loss of water)

From CN1CN=NC(C)(C)N1C
  C/N=N/C.C=NN=C(C)C   ΔE 11.4 ± 0.8 kcal/mol, barrier 46.5 ± 0.7 kcal/mol  (retro-[4+2] cycloaddition)
  C=C(C)N(C)N(C)CN=N   ΔE 16.2 ± 0.8 kcal/mol, barrier 61.4 ± 0.7 kcal/mol
  C=NC/N=N\C(C)(C)NC   ΔE 2.7 ± 0.7 kcal/mol, barrier 72.1 ± 0.7 kcal/mol
  CN1N2CNN(C2)C1(C)C   ΔE -4.3 ± 0.7 kcal/mol, barrier 73.5 ± 2.1 kcal/mol